Computed reactions and their energies (electronic energies, gas phase; reactants and products apart; closed-shell steps only; ±0.7 kcal/mol)

Reactant: CC1=CCCN(C)C1(O)CF
Product: CNCC/C=C(/C)C(=O)CF
Reaction energy: 11.7 kcal/mol

Reactant: CC1=CCCN(C)C1(O)CF
Product: CC1=CCCN(C)/C1=C\F.O
Reaction energy: 13.4 kcal/mol

Reactant: CC1=CCCN(C)C1(O)CF
Product: C/C=C/CCN(C)C(=O)CF
Reaction energy: -1.3 kcal/mol

Reactant: CC1=CCCN(C)C1(O)CF
Product: CC1=CCCN(C)C1=O.CF
Reaction energy: -5.5 kcal/mol

* * *

Reactant: C=C(CC)CF.ON1SC1S
Product: CC[C@](C)(CF)ON1S[C@@H]1S
Reaction energy: -21.5 kcal/mol

Reactant: C=C(CC)CF.ON1SC1S
Product: CC[C@H](CF)CON1S[C@H]1S
Reaction energy: -18.1 kcal/mol

* * *

Reactant: C=C(CF)SN.O=C1OOC1=O
Product: NSC1(CF)CC(=O)C(=O)OO1
Reaction energy: -23.5 kcal/mol

* * *

Reactant: C=C1C[C@H]1[C@]1(N)C[C@@H]1C=O
Product: N[C@@]12C[C@@H]1[C@@H](O)CC1=C[C@H]12
Reaction energy: 9.8 kcal/mol

Reactant: C=C1C[C@H]1[C@]1(N)C[C@@H]1C=O
Product: C=C1C[C@H]1C(=N)[C@H](C)C=O
Reaction energy: -11.3 kcal/mol

Reactant: C=C1C[C@H]1[C@]1(N)C[C@@H]1C=O
Product: C=C1C[C@H]1[C@]1([NH3+])C/C1=C/[O-]
Reaction energy: 54.8 kcal/mol

Reactant: C=C1C[C@H]1[C@]1(N)C[C@@H]1C=O
Product: C=C1C[C@H]1[C@@](C)(N)C=C=O
Reaction energy: -5.9 kcal/mol

Reactant: C=C1C[C@H]1[C@]1(N)C[C@@H]1C=O
Product: C=C1C/C1=C(/N)C(C)C=O
Reaction energy: -2.9 kcal/mol

Reactant: C=C1C[C@H]1[C@]1(N)C[C@@H]1C=O
Product: CC1=CC1.N=C1CC1C=O
Reaction energy: 46.9 kcal/mol

Reactant: C=C1C[C@H]1[C@]1(N)C[C@@H]1C=O
Product: C=C1CC1.N=C1CC1C=O
Reaction energy: 35.5 kcal/mol